Calculated reactions, lowest barriers found (electronic energies, gas phase; relative to separate molecules; products apart, ions in contact)

# C=CC(=C)C.CS
  C/C=C(/C)CSC   barrier 32.6 ± 0.5 kcal/mol, reaction energy -21.6 ± 0.5 kcal/mol
  CSCC=C(C)C   barrier 33.6 ± 0.5 kcal/mol, reaction energy -20.6 ± 0.5 kcal/mol
  C=C(C)CCSC   barrier 49.2 ± 0.6 kcal/mol, reaction energy -19.2 ± 0.5 kcal/mol
  C=CC(C)CSC   barrier 51.3 ± 0.5 kcal/mol, reaction energy -17.5 ± 0.5 kcal/mol
  CC(C)=CCCS   barrier 52.0 ± 2.1 kcal/mol, reaction energy -21.7 ± 0.5 kcal/mol

* * *

# C=C.CS
  CCSC   barrier 45.5 ± 0.3 kcal/mol, reaction energy -25.4 ± 0.3 kcal/mol
  CCCS   barrier 65.3 ± 0.3 kcal/mol, reaction energy -26.6 ± 0.3 kcal/mol
  C=CSC.[H][H]   barrier 101.8 ± 0.4 kcal/mol, reaction energy 9.5 ± 0.3 kcal/mol

* * *

# C=CCF.CS
  CSC(C)CF   barrier 44.9 ± 0.5 kcal/mol, reaction energy -26.0 ± 0.4 kcal/mol
  CSCCCF   barrier 51.4 ± 0.4 kcal/mol, reaction energy -24.9 ± 0.4 kcal/mol
  CC(CF)CS   barrier 84.3 ± 0.4 kcal/mol, reaction energy -26.9 ± 0.4 kcal/mol

* * *

# C=CS.CS
  CSC(C)S   barrier 41.2 ± 0.4 kcal/mol, reaction energy -24.7 ± 0.3 kcal/mol
  C=C[S-].C[SH2+]   barrier 46.2 ± 0.4 kcal/mol, reaction energy 45.6 ± 0.4 kcal/mol
  CSCCS   barrier 49.0 ± 0.3 kcal/mol, reaction energy -23.5 ± 0.4 kcal/mol
  SCCCS   barrier 84.5 ± 0.3 kcal/mol, reaction energy -24.5 ± 0.3 kcal/mol

* * *

# C=Cc1ccccc1.CS
  CSC(C)c1ccccc1   barrier 40.2 ± 0.7 kcal/mol, reaction energy -23.4 ± 0.7 kcal/mol
  CSC/C=C1/C=CC=CC1   barrier 43.1 ± 0.7 kcal/mol, reaction energy 8.3 ± 0.7 kcal/mol
  CSCCc1ccccc1   barrier 48.0 ± 0.8 kcal/mol, reaction energy -21.7 ± 0.7 kcal/mol
  C=CC1=CCC(SC)C=C1   barrier 56.9 ± 0.7 kcal/mol, reaction energy 10.8 ± 0.7 kcal/mol
  CSC/C=C1\C=CC=CC1   barrier 58.5 ± 2.1 kcal/mol, reaction energy 8.4 ± 0.7 kcal/mol

* * *

# C=C[SiH3].CS
  CSC(C)[SiH3]   barrier 43.2 ± 0.4 kcal/mol, reaction energy -23.5 ± 0.4 kcal/mol
  CSCC[SiH3]   barrier 44.0 ± 0.4 kcal/mol, reaction energy -23.7 ± 0.4 kcal/mol
  C=C[SiH2]SC.[H][H]   barrier 45.1 ± 0.4 kcal/mol, reaction energy -10.8 ± 0.3 kcal/mol
  C=C.CS[SiH3]   barrier 50.8 ± 0.4 kcal/mol, reaction energy -13.5 ± 0.3 kcal/mol
  CC([SiH3])CS   barrier 75.5 ± 2.0 kcal/mol, reaction energy -23.7 ± 0.4 kcal/mol
  C=C[SiH2]CS.[H][H]   barrier 77.0 ± 0.4 kcal/mol, reaction energy 4.1 ± 0.4 kcal/mol
  CCC([SiH3])S   barrier 78.3 ± 0.3 kcal/mol, reaction energy -25.1 ± 0.4 kcal/mol
  [SiH3]CCCS   barrier 80.8 ± 0.4 kcal/mol, reaction energy -24.7 ± 0.4 kcal/mol

* * *

# C=CC1CO1.CS
  CS[C@@H](C)[C@@H]1CO1   barrier 44.3 ± 0.5 kcal/mol, reaction energy -25.0 ± 0.5 kcal/mol
  CS[C@@H](C)[C@H]1CO1   barrier 44.6 ± 0.5 kcal/mol, reaction energy -25.1 ± 0.5 kcal/mol
  C=CC(CO)SC   barrier 45.9 ± 0.5 kcal/mol, reaction energy -35.0 ± 0.5 kcal/mol
  CSCCC1CO1   barrier 48.2 ± 0.5 kcal/mol, reaction energy -23.1 ± 0.5 kcal/mol

* * *

# C=COC(F)(F)F.CO
  COC(C)OC(F)(F)F   barrier 49.8 ± 0.6 kcal/mol, reaction energy -26.3 ± 0.6 kcal/mol
  COCCOC(F)(F)F   barrier 54.7 ± 0.6 kcal/mol, reaction energy -16.5 ± 0.6 kcal/mol
  CC(CO)OC(F)(F)F   barrier 80.7 ± 0.6 kcal/mol, reaction energy -31.1 ± 0.6 kcal/mol

* * *

# C=Cc1cccs1.CO
  COCCc1cccs1   barrier 53.8 ± 0.7 kcal/mol, reaction energy -13.9 ± 0.6 kcal/mol
  C=CC1=CC(OC)CS1   barrier 58.7 ± 0.7 kcal/mol, reaction energy 3.0 ± 0.6 kcal/mol
  C=CC1=CCC(OC)S1   barrier 61.2 ± 0.6 kcal/mol, reaction energy -0.1 ± 0.6 kcal/mol
  C=C[C@@H]1C=C[C@@H](CO)S1   barrier 72.4 ± 0.6 kcal/mol, reaction energy -3.0 ± 0.6 kcal/mol
  COC/C=C1/CC=CS1   barrier 73.7 ± 0.6 kcal/mol, reaction energy 5.3 ± 0.7 kcal/mol

* * *

# C=CS.CO
  COC(C)S   barrier 50.4 ± 0.4 kcal/mol, reaction energy -20.4 ± 0.4 kcal/mol
  CCC(O)S   barrier 83.8 ± 0.4 kcal/mol, reaction energy -30.4 ± 0.3 kcal/mol

* * *

# C=CCOC.CO
  COCC(C)OC   barrier 52.2 ± 0.3 kcal/mol, reaction energy -19.3 ± 0.3 kcal/mol
  COCCCOC   barrier 54.5 ± 0.3 kcal/mol, reaction energy -18.4 ± 0.3 kcal/mol

* * *

# C=CN.CO
  COC(C)N   barrier 40.7 ± 0.3 kcal/mol, reaction energy -20.2 ± 0.3 kcal/mol
  C=COC.N   barrier 53.4 ± 0.4 kcal/mol, reaction energy -1.3 ± 0.4 kcal/mol
  COCCN   barrier 60.8 ± 0.4 kcal/mol, reaction energy -12.3 ± 0.3 kcal/mol
  NCCCO   barrier 69.1 ± 2.0 kcal/mol, reaction energy -24.1 ± 0.3 kcal/mol
  CCC(N)O   barrier 83.5 ± 0.3 kcal/mol, reaction energy -29.9 ± 0.3 kcal/mol